Isomers, calculated energies in kcal/mol (electronic energies, gas phase; best shapes found)

| isomer | energy |
|---|---|
| C=NC(C)OC(=C)C(=N)NN | 0.0 |
| C=C1OC(C)N(C)N=C1NN | 3.2 ± 0.8 |
| C=C1OC(C)N(C)N/C1=N/N | 10.6 ± 0.8 |
| CC1=C(N=[NH2+])[N-]N(C)C(C)O1 | 27.0 ± 2.1 |

| isomer | energy |
|---|---|
| CCC(=C=S)OC(C)=O | 0.0 |
| CCC#CSCC(=O)O | 0.2 ± 0.7 |
| C=C(O)OC(=C=S)CC | 25.3 ± 0.7 |

| isomer | energy |
|---|---|
| C/N=C/C(=N)S | 0.0 |
| C/N=C\C(=N)S | 6.0 ± 0.4 |
| CN([C]S)C=N | 25.9 ± 0.4 |
| CN1[C]NC1S | 43.1 ± 0.4 |
| CN1[C@H]2N[C@]21S | 67.7 ± 0.4 |

| isomer | energy |
|---|---|
| C[C@H]1c2ccccc2O[C@@H]1C=O | 0.0 |
| C=CC(C=O)Oc1ccccc1 | 22.5 ± 0.5 |
| O=C/C=C/CC1C=CC=CC1=O | 25.9 ± 0.5 |
| C=C/C=C/OC1C=CC=CC1=O | 47.9 ± 0.5 |